Isomers, calculated energies in kJ/mol (gas phase, electronic energies; best shapes found)

C=C1C[C@@H](C)CCO[C@@]1(C)Cl  0
C=C[C@H](C)CC(=C)[C@@](C)(O)Cl  53 ± 3
C=C(C)C(C)(Cl)OC/C=C\C  87 ± 3

C=C1C[C@H](C)P[C@H]1N  0
CC1=PC(N)C1(C)C  33 ± 2
CC(=P)C/C(C)=C/N  56 ± 2
C[C@H]1C[C@]1(C)/P=C/N  75 ± 2
C[C@]1(P)C[C@@]1(C)C=N  76 ± 2
C[C@@]12C[C@]1(C)P[C@H]2N  79 ± 2

CC(C)(C)c1cccc([N+](=O)[O-])c1  0
CC(C)(C)c1cccc(ON=O)c1  10 ± 4
CC(C)(C)C1=CC2=[N+]([O-])OC2C=C1  233 ± 4

C=C(O)/C(O)=C\C=O  0
OC1=C(O)COC=C1  8 ± 1
OC1=CCOC=C1O  16 ± 1
OC1=C[C@@H]2O[C@@H]2[C@H]1O  49 ± 1
OC1=C(O)CC=[O+][CH-]1  156 ± 1

C=CC[C@@H](N=C=O)[C@H]1CO1  0
C=CCC(=O)/N=C\C1CO1  56 ± 3
C=CC/C(O)=N/C=C1\CO1  119 ± 3

N#Cc1ccc(N[N+](=O)[O-])cc1  0
N#Cc1ccc(/N=[N+](\[O-])O)cc1  26 ± 4
N#Cc1ccc(O[N+](=N)[O-])cc1  57 ± 4
N#CC1=CC(ON=O)C(=N)C=C1  63 ± 4